Isomers, calculated energies in kcal/mol (electronic energies, gas phase; best shapes found; from a machine-learned potential, ±0.3 kcal/mol)

| isomer | energy |
|---|---|
| C=CC(=C)/C(C)=C\C | 0.0 |
| C=CC(=C)C/C=C\C | 3.2 |
| C=C[C@@H]1C[C@@]1(C)C=C | 11.6 |

| isomer | energy |
|---|---|
| CC1C=CC(=O)O1 | 0.0 |
| C[C@@H]1O[C@@H]1C=C=O | 46.3 |
| CC(O)C=C=C=O | 48.1 |
| C/C(O)=C\C#CO | 57.4 |
| CC1C=C=C(O)O1 | 61.1 |
| OC1=C=CC(O)C1 | 75.4 |